Computed activation energies (gas phase, no zero-point energy; relative to separate molecules; from a machine-learned potential)

# C#C[SiH](C)C(C)(C)OC=O
* C#C[SiH](C)C(=C)C.O=CO, Ea = 48 ± 1 kcal/mol  (loss of formic acid)
* C#C[C@H]1O[Si@@H](C)C(C)(C)O1, Ea = 52 ± 1 kcal/mol
* C#C[Si@H]1O[C@@H](C)OC1(C)C, Ea = 64 ± 1 kcal/mol
* C[Si]1=C=COCOC1(C)C, Ea = 69 ± 1 kcal/mol
* C#C[SiH](C)C(C)C.O=C=O, Ea = 75 ± 1 kcal/mol  (loss of carbon dioxide)
* CC1=C[SiH]1C(C)(C)OC=O, Ea = 80 ± 1 kcal/mol
* C[Si]1=C=CC(O)OC1(C)C, Ea = 82 ± 1 kcal/mol

* * *

# CCC1=C(O)[C@H](N)[C@]1(C)F
* CCC1=C([O-])[C@H]([NH3+])[C@]1(C)F, Ea = 29 ± 1 kcal/mol  ([1,4] hydrogen shift)
* CCC(/C(O)=C/N)=C(\C)F, Ea = 36 ± 1 kcal/mol  (ring opening)
* CCC(/C(O)=C\N)=C(/C)F, Ea = 41 ± 1 kcal/mol  (ring opening)
* C.C=C1C(=O)[C@H](N)[C@]1(C)F, Ea = 75 ± 1 kcal/mol  (loss of methane)

* * *

# CC#C[C@H](Cl)[C@@H](C)OC
* CC#C/C=C(/C)OC.Cl, Ea = 54 ± 1 kcal/mol  (loss of hydrogen chloride)
* C=C=C=CC(C)OC.Cl, Ea = 60 ± 1 kcal/mol  (loss of hydrogen chloride)
* C=COC.CC=C=CCl, Ea = 62 ± 1 kcal/mol
* C=CC(Cl)C#CC.CO, Ea = 70 ± 1 kcal/mol  (loss of methanol)

* * *

# C1N[C@H]2C[C@H]2O1
* C=CC=N.C=O, Ea = 43 ± 1 kcal/mol  (loss of formaldehyde)
* CC1C=NCO1, Ea = 71 ± 1 kcal/mol
* OCNC1C=C1, Ea = 76 ± 1 kcal/mol

* * *

# C=CC(N)(Cl)SCC
* C=CC(=[NH2+])SCC.[Cl-], Ea = 17 ± 1 kcal/mol  (dissociation)
* C=CC(=N)SCC.Cl, Ea = 18 ± 1 kcal/mol  (loss of hydrogen chloride)
* C=CC(=N)Cl.CCS, Ea = 54 ± 2 kcal/mol

* * *

# CC(=S)CC(O)[SiH3]
* C=C(C)S.O=C[SiH3], Ea = 36 ± 1 kcal/mol
* C[C@H]1C[C@@H](O)[SiH2]S1, Ea = 38 ± 1 kcal/mol
* C=C(C)S.OC=[SiH2], Ea = 57 ± 1 kcal/mol
* CC(=S)/C=C/[SiH3].O, Ea = 60 ± 1 kcal/mol  (loss of water)
* C=C(S)CC(O)[SiH3], Ea = 63 ± 1 kcal/mol  ([1,3] hydrogen shift)
* CC(=S)CC1O[SiH2]1.[H][H], Ea = 66 ± 1 kcal/mol  (loss of hydrogen)

* * *

# C=CCCC(C)(C)C(C)=S
* C=C1SCCCCC1(C)C, Ea = 36 ± 1 kcal/mol
* C=C1CCC(C)(C)C1(C)S, Ea = 57 ± 1 kcal/mol
* C=C/C=C/C(C)(C)C(C)S, Ea = 60 ± 1 kcal/mol
* CC(=S)[C@]1(C)CC[C@H](C)C1, Ea = 90 ± 1 kcal/mol

* * *

# C/C(S)=C(/N)O.Oc1cnsc1
* CC(=S)[C@](N)(O)[C@@H]1NSC=C1O, Ea = 20 ± 1 kcal/mol  (addition)
* CC(S)(C(N)=O)N1CC(O)=CS1, Ea = 36 ± 1 kcal/mol  (addition)